Computed reactions and their energies (electronic energies, gas phase; relative to separate molecules; machine-learned potential, ±1 kcal/mol)

Start: CC1=CC(N)N1.CNc1n[nH]c(=O)o1

| product | reaction energy (kcal/mol) | kind |
|---|---|---|
| CNC1=NN[C@](O)([C@H]2C(C)=N[C@@H]2N)O1 | -5.2 | addition |
| C[C@H]1N[C@@H](N)[C@@H]1N(C)c1n[nH]c(=O)o1 | -20.4 | addition |
| CNC1=NN[C@H](O[C@H]2C(C)=N[C@@H]2N)O1 | 7.7 | addition |